Lowest calculated barriers found (electronic energies, gas phase; products apart; closed-shell steps only)

reaction, barrier, reaction energy (kJ/mol)
O=NOCCC(F)(F)F>>N=O.O=CCC(F)(F)F  177 ± 3  60 ± 3
O=NOCCC(F)(F)F>>C=CC(F)(F)F.O=NO  251 ± 3  77 ± 3
O=NOCCC(F)(F)F>>F.O=NOCC=C(F)F  322 ± 3  133 ± 3
O=NOCCC(F)(F)F>>FC1(F)CCO1.O=NF  426 ± 3  128 ± 3
C=CCCCC(F)F>>C=CC.C=CC(F)F  247 ± 2  109 ± 2
C=CCCCC(F)F>>C=CCC/C=C\F.F  288 ± 2  92 ± 2
C=CCCCC(F)F>>FC(F)CCC1CC1  322 ± 9  23 ± 2
C=CCCCC(F)F>>FC(F)C1CCCC1  421 ± 2  -68 ± 2
C=CCCCC(F)F>>C=CCCC(F)CF  436 ± 2  36 ± 2
C=CCCCC(F)F>>FC1(F)CCCCC1  455 ± 3  -115 ± 2
CCc1ccc(N)cc1>>CCC1=CCC(=N)C=C1  338 ± 3  111 ± 3
CCc1ccc(N)cc1>>CCC1=CCC(N)=C=C1  434 ± 3  294 ± 3
CSCCCCO>>C=CCCSC.O  295 ± 2  50 ± 2
CSCCCCO>>C=CCCO.CS  296 ± 2  93 ± 2
CSCCCCO>>C=S.CCCCO  326 ± 9  108 ± 2
CSCCCCO>>C=O.CCCSC  389 ± 2  77 ± 2
CSCCCCO>>CSCCC(C)O  435 ± 2  -18 ± 2